Isomers, calculated energies in kcal/mol (gas phase, electronic energies; best shapes found; machine-learned potential, ±0.6 kcal/mol)

| isomer | energy |
|---|---|
| C=C(N)C(F)=S | 0.0 |
| NC1=C(F)SC1 | 14.6 |
| CSC(F)=C=N | 27.1 |
| NC1=C(SF)C1 | 50.2 |

| isomer | energy |
|---|---|
| C/C=C(\C#N)C(C)C | 0.0 |
| CC[C@]1(C#N)C[C@@H]1C | 9.6 |
| [C-]#[N+]/C(=C\C)C(C)C | 21.8 |
| C=CC(=C=N)C(C)C | 28.4 |
| C/C=C1\C(=N)C1(C)C | 47.9 |